Calculated reaction energies (gas phase, no zero-point energy; products apart; closed-shell steps only; from a machine-learned potential)

C/C=C/C=C(/C=N)N=O
1. CC1C=CC(C=N)=[N+]1[O-]; reaction energy -101 ± 3 kJ/mol
2. C[C@@H]1[C@H]2ON=C(C=N)[C@@H]12; reaction energy -60 ± 3 kJ/mol
3. C/C=C/C=C(/C#[NH+])N[O-]; reaction energy +170 ± 9 kJ/mol
C/C=C(\C#CBr)NCC
1. CC/N=C(\C#CBr)CC; reaction energy -13 ± 3 kJ/mol
2. C/C=C1/NCC/C1=C/Br; reaction energy -128 ± 3 kJ/mol
O=C1NCC1c1ccc(F)cc1
1. C=Cc1ccc(F)cc1.N=C=O; reaction energy +32 ± 4 kJ/mol
2. OC1=NCC1c1ccc(F)cc1; reaction energy +65 ± 4 kJ/mol
3. NCC(=C=O)c1ccc(F)cc1; reaction energy +60 ± 4 kJ/mol
4. O=C=NCCc1ccc(F)cc1; reaction energy -37 ± 4 kJ/mol
5. O=C1NCC1=C1C=CC(F)C=C1; reaction energy +115 ± 4 kJ/mol
C[BH2-][O+](C)CCCl
1. C.CBOCCCl; reaction energy -183 ± 2 kJ/mol
2. CBOC.CCCl; reaction energy -165 ± 2 kJ/mol
3. CC[O+](C)[BH-](C)Cl; reaction energy -170 ± 2 kJ/mol
4. C=CCl.C[BH2-][OH+]C; reaction energy +72 ± 2 kJ/mol
5. C=C[O+](C)[BH2-]C.Cl; reaction energy +72 ± 2 kJ/mol
6. BOCCCl.CC; reaction energy -122 ± 2 kJ/mol
7. C[BH2-][O+](C)C(C)Cl; reaction energy -9 ± 2 kJ/mol